Computed reactions, easiest found (electronic energies, gas phase; products apart; closed-shell steps only; ±2 kJ/mol)

N[C@H]1CCN[C@H]1N
1. N.NC1C=NCC1; barrier 233 kJ/mol; energy change +45 kJ/mol
2. N.NC1C=CCN1; barrier 289 kJ/mol; energy change +65 kJ/mol
3. N=CC(N)CCN; barrier 291 kJ/mol; energy change +37 kJ/mol
4. N[C@H]1[CH-]C[NH2+][C@H]1N; barrier 300 kJ/mol; energy change +263 kJ/mol
5. NC1(N)CCCN1; barrier 415 kJ/mol; energy change -22 kJ/mol

O=C1CC2CC(F)=C1O2
1. O=C1C[C@H]2C[C@]1(F)[C]O2; barrier 75 kJ/mol; energy change -23 kJ/mol
2. [O-]C1=C2[OH+]C(C=C2F)C1; barrier 249 kJ/mol; energy change +129 kJ/mol
3. OC1=C2OC(C=C2F)C1; barrier 283 kJ/mol; energy change +89 kJ/mol
4. OC1=CC2CC(F)=C1O2; barrier 327 kJ/mol; energy change +101 kJ/mol

O=C1O[C@H]2[C@H](F)[C@H]2S1
1. O=CC(F)C=S.[C-]#[O+]; barrier 173 kJ/mol; energy change +61 kJ/mol
2. O=C/C=C/F.O=C=S; barrier 212 kJ/mol; energy change -37 kJ/mol
3. O=C1O[C@H](C=S)[C@H]1F; barrier 263 kJ/mol; energy change +44 kJ/mol
4. O=C1O/C(=C\F)CS1; barrier 293 kJ/mol; energy change -41 kJ/mol
5. O=C1OC/C(=C/F)S1; barrier 301 kJ/mol; energy change -48 kJ/mol
6. O=C[C@@H]1SC(=O)[C@@H]1F; barrier 321 kJ/mol; energy change -12 kJ/mol
7. F.O=C1OC2C=C2S1; barrier 350 kJ/mol; energy change +188 kJ/mol
8. F.O=C1OC2=CC2S1; barrier 364 kJ/mol; energy change +214 kJ/mol

CCN(N)C(C)(F)[SiH2]C
1. CC/N=C(\C)F.C[SiH2]N; barrier 208 kJ/mol; energy change -129 kJ/mol